Calculated reactions (gas phase, electronic energies; closed-shell steps only; from a machine-learned potential)

Reactions of C=CCC(C)(CC)CCl
→ C=C(CC)CCl.C=CC: Ea = 60.5 ± 0.7 kcal/mol  (loss of propene)
→ C/C=C(\C)CCl.C=CC: Ea = 61.2 ± 0.6 kcal/mol  (loss of propene)
→ C=CC.CC/C(C)=C\Cl: Ea = 61.4 ± 0.6 kcal/mol  (loss of propene)
→ C/C=C(/C)CCl.C=CC: Ea = 61.4 ± 0.6 kcal/mol  (loss of propene)
→ C=CCCC(C)(Cl)CC: Ea = 63.9 ± 0.6 kcal/mol
→ C[C@@H]1CC[C@@](C)(CCl)C1: Ea = 93.7 ± 0.7 kcal/mol
→ C[C@@H]1C[C@](C)(CCl)[C@H]1C: Ea = 96.7 ± 0.6 kcal/mol


Reactions of CC(=O)OC(=O)CC(=O)Cl
→ CC(=O)O.O=C=CC(=O)Cl: Ea = 30.4 ± 0.7 kcal/mol  (loss of acetic acid)
→ C=C=O.O=C(O)CC(=O)Cl: Ea = 39.1 ± 0.7 kcal/mol  (loss of ketene)
→ CC(=O)OC(=O)C=C=O.Cl: Ea = 49.0 ± 0.7 kcal/mol  (loss of hydrogen chloride)
→ C=C=O.CC(=O)OC(=O)Cl: Ea = 54.4 ± 0.7 kcal/mol  (loss of ketene)
→ CC(=O)O/C(O)=C/C(=O)Cl: Ea = 64.6 ± 0.7 kcal/mol  ([1,3] hydrogen shift)


Reactions of F[C@@H]1CS[C@@H]2C=C2C1=S
→ FC1CSC=CC2=C1S2: Ea = 19.6 ± 0.6 kcal/mol  ([1,6] shift of a group)
→ FC1CSSC1=C1C=C1: Ea = 44.6 ± 0.7 kcal/mol  ([1,5] shift of a group)
→ F/C=C/SC1CC1=C=S: Ea = 50.9 ± 0.7 kcal/mol
→ C=C(F)C(=S)C1=CC1S: Ea = 61.2 ± 0.7 kcal/mol
→ F[C@@H]1CS[C@]23C=C2[C@]13S: Ea = 69.4 ± 0.7 kcal/mol


Reactions of C/N=C1\C(N=O)=CC1N
→ CN=C=C(/C=C/N)N=O: Ea = 23.8 ± 0.6 kcal/mol  (ring opening)
→ C=C(N=O)/C(C=N)=N\C: Ea = 56.5 ± 2.1 kcal/mol
→ C/N=C1C(N)=CC/1=N/O: Ea = 66.5 ± 0.7 kcal/mol  ([1,5] hydrogen shift)
→ CNC1=C(N)C=C1N=O: Ea = 78.9 ± 0.6 kcal/mol  ([1,3] hydrogen shift)


Reactions of CC(=O)CC(=O)CC(=O)Br
→ CC1(O)CC(=O)C=C(Br)O1: Ea = 31.7 ± 0.7 kcal/mol
→ CC(=O)CC(=O)/C=C(\O)Br: Ea = 34.4 ± 0.7 kcal/mol
→ CC1=CC(=O)CC(O)(Br)O1: Ea = 40.2 ± 0.7 kcal/mol
→ CC(=O)C/C(O)=C\C(=O)Br: Ea = 58.5 ± 0.7 kcal/mol  ([1,3] hydrogen shift)
→ CC(=O)/C=C(/O)CC(=O)Br: Ea = 61.2 ± 0.7 kcal/mol  ([1,3] hydrogen shift)
→ C/C(O)=C\C(=O)CC(=O)Br: Ea = 63.4 ± 0.7 kcal/mol  ([1,3] hydrogen shift)


Reactions of COC(=O)CC(=O)N=S
→ C=C(OC)OSN=C=O: Ea = 27.3 ± 2.1 kcal/mol  ([3,3] sigmatropic shift)
→ COC(=O)/C=C(\[O-])[NH+]=S: Ea = 47.6 ± 2.1 kcal/mol  ([1,3] hydrogen shift)
→ COC(=O)/C=C(/O)N=S: Ea = 60.4 ± 2.1 kcal/mol  ([1,3] hydrogen shift)
→ CO/C(O)=C/C(=O)N=S: Ea = 62.1 ± 2.1 kcal/mol  ([1,3] hydrogen shift)